Calculated reactions (electronic energies, gas phase; relative to the pair in contact; products in contact; from a machine-learned potential)

C=C[O-:2].Fc1ccc(/C=C/[CH2:1]Cl)cc1 → C=C[OH:2].Fc1ccc([CH-]/C=[CH:1]/Cl)cc1 (hydrogen transfer between molecules): broken C1–H3; formed H3–O2; barrier 58 ± 4 kJ/mol   ΔE 42 ± 4 kJ/mol

C=C[O-:4].Fc1ccc(/[CH:1]=C/[CH2:2][Cl:3])cc1 → C=C[O:4][CH:1](C=[CH2:2])c1ccc(F)cc1.[Cl-:3] (exchange): broken C2–Cl3; formed C1–O4; barrier 74 ± 4 kJ/mol   ΔE -96 ± 4 kJ/mol

* * *

FC(F)/[CH:1]=C\[CH2:2][Cl:3].[OH-:4] → FC(F)[CH:1](C=[CH2:2])[OH:4].[Cl-:3] (exchange): broken C2–Cl3; formed C1–O4; barrier 24 ± 2 kJ/mol   ΔE -184 ± 2 kJ/mol

* * *

C[C:1](C)=[N+:3](C)C.[OH2:2] → C[C:1](C)([OH:2])[NH+:3](C)C (addition): broken O2–H4; formed C1–O2, N3–H4; barrier 181 ± 2 kJ/mol   ΔE 16 ± 2 kJ/mol

C[N+](C)=[C:2](C)[CH3:1].[OH2:3] → CN(C)[CH:2](C)[CH2:1][OH2+:3] (addition): broken C1–H4; formed C1–O3, C2–H4; barrier 287 ± 2 kJ/mol   ΔE 232 ± 2 kJ/mol

CC(C)=[N+:2](C)[CH3:3].[OH2:1] → CC(C)=[NH+:2]C.[OH:1][CH3:3] (exchange): broken O1–H4, N2–C3; formed O1–C3, N2–H4; barrier 351 ± 3 kJ/mol   ΔE 18 ± 2 kJ/mol

* * *

CP(C)/[CH:1]=C/[CH2:2][Cl:3].C[O-:4] → CP(C)[CH:1](C=[CH2:2])[O:4]C.[Cl-:3] (exchange): broken C2–Cl3; formed C1–O4; barrier 10 ± 3 kJ/mol   ΔE -172 ± 3 kJ/mol

CP(C)/C=[CH:1]/[CH2:2][Cl:3].C[O-:4] → CP(C)C=[C:1]=[CH2:2].C[OH:4].[Cl-:3] (loss of chloride): broken C1–H5, C2–Cl3; formed H5–O4; barrier 13 ± 3 kJ/mol   ΔE -96 ± 3 kJ/mol

CP(C)/C=C/[CH2:1][Cl:2].C[O-:3] → CP(C)/C=C/[CH2:1][O:3]C.[Cl-:2] (substitution at carbon): broken C1–Cl2; formed C1–O3; barrier 30 ± 3 kJ/mol   ΔE -172 ± 3 kJ/mol

CP(/C=C/CCl)[CH3:1].C[O-:2] → CP(/C=C/CCl)[CH2-:1].C[OH:2] (hydrogen transfer between molecules): broken C1–H3; formed H3–O2; barrier 35 ± 3 kJ/mol   ΔE 27 ± 3 kJ/mol